Hydrogen shift, calculated barrier and reaction energy (gas phase, electronic energies; closed-shell steps only)

(barrier, reaction energy; kcal/mol)
C[C@@]12C[C@@H](CN(O)C1)O2>>C[C@@]12[CH-][C@@H](CN(O)C1)[OH+]2  86.5 ± 0.7  83.9 ± 0.6
C#CCC1CCN1>>C#CCC1[CH-]C[NH2+]1  76.3 ± 0.5  64.2 ± 0.5
NCN1CC=C=CN1>>NC[NH+]1CC#C[CH-]N1  82.2 ± 0.7  68.7 ± 0.6
CC[Si@@H]1CC(C(C)=O)=N[C@@H]1N>>CC[Si-]1CC(C(C)=O)=[NH+]C1N  73.8 ± 0.8  43.9 ± 2.2
CC=C1COC(=S)OC1>>C/C=C1\C=[O+]C([S-])OC1  73.4 ± 2.1  54.1 ± 2.2
C#CC1(C)CCN(C)N1>>C#CC1(C)C[CH-]N(C)[NH2+]1  83.8 ± 0.6  73.5 ± 0.6
C=N[C@@]12CN[C@@H]1C2>>C=N[C@]12[CH-][C@H]1[NH2+]C2  69.4 ± 0.5  60.0 ± 0.5
CCN1C=CSPC1>>CC[NH+]1C=CS[P-]C1  48.0 ± 0.6  36.4 ± 0.6
C[C@@H]1CO[C@@H]1S>>C[C-]1C[OH+]C1S  91.3 ± 0.4  87.7 ± 0.4
C1CNC1>>[CH-]1C[NH2+]C1  77.3 ± 0.3  66.6 ± 0.3
OCC1NCCN1>>OCC1N[CH-]C[NH2+]1  84.0 ± 0.5  72.2 ± 0.5
CC1CNCC(=C=O)C1=O>>CC1=C([O-])C(=C=O)C[NH2+]C1  60.2 ± 0.7  48.0 ± 0.7